Isomers, calculated energies in kcal/mol (gas phase, electronic energies; best shapes found; from a machine-learned potential, ±0.6 kcal/mol)

isomer,energy
CC(C)(F)C(N)=O,0
COC(=N)C(C)F,28
CO/C(N)=C(/C)F,46

isomer,energy
CC1OCC(=O)/C1=C\O,0
CC1OCC(O)=C1C=O,2
C/C=C(/C=O)C(O)C=O,11
CC1OC=C(O)/C1=C\O,17
COC(C)C(=C=O)C=O,18

isomer,energy
C=C1OC(C)N=C1F,0
C=C=C(F)/N=C(\C)O,26
C=C=C(F)/N=C(/C)O,26
CC=C=C(F)/N=C\O,30
C#C/C(F)=N\C(C)O,34
C/C=N/C(F)=C=CO,38
C/C=N\C(F)=C=CO,41

isomer,energy
CC1=NCN=C(N)O1,0
CC1=NCNC(=N)O1,4
C=C1NCN=C(N)O1,14